Computed reactant, transition state and product (gas phase, electronic energies; ±2 kJ/mol)

C[Si]1(C)CCOC1 → C=C.C[Si]1(C)CO1 (loss of ethylene)

Start (Å)
C -0.82 -1.04 -1.80
Si -0.41 0.01 -0.32
C -1.83 1.15 0.09
C 0.20 -1.00 1.15
C 1.57 -0.37 1.43
O 2.17 0.05 0.21
C 1.25 0.90 -0.49
H 0.03 -1.66 -2.08
H -1.09 -0.43 -2.66
H -1.66 -1.71 -1.58
H -2.04 1.84 -0.73
H -2.74 0.59 0.28
H -1.61 1.75 0.98
H -0.45 -0.95 2.02
H 0.31 -2.05 0.87
H 2.27 -1.06 1.89
H 1.45 0.50 2.09
H 1.63 1.01 -1.51
H 1.25 1.90 -0.02

Saddle point (Å), 257 kJ/mol above the start
C -0.48 -1.06 -1.82
Si -0.11 0.10 -0.42
C -1.72 0.92 0.10
C -0.06 -1.03 1.46
C 1.26 -0.59 1.63
O 1.63 0.06 -0.13
C 1.19 1.40 -0.69
H 0.39 -1.66 -2.08
H -0.78 -0.51 -2.71
H -1.30 -1.73 -1.56
H -2.10 1.53 -0.72
H -2.48 0.19 0.37
H -1.57 1.58 0.96
H -0.82 -0.56 2.07
H -0.22 -2.07 1.23
H 2.10 -1.26 1.49
H 1.48 0.31 2.19
H 1.75 1.62 -1.59
H 1.30 2.19 0.05

Product (Å), 90 kJ/mol from the start
C -0.24 -0.72 -1.85
Si 0.15 0.76 -0.81
C -1.30 1.42 0.12
C -0.68 -2.05 2.02
C 0.51 -1.47 1.83
O 1.62 0.78 -0.04
C 1.59 1.80 -1.16
H 0.64 -1.06 -2.39
H -1.01 -0.47 -2.59
H -0.62 -1.53 -1.23
H -2.08 1.76 -0.57
H -1.73 0.64 0.75
H -1.01 2.26 0.75
H -1.45 -1.56 2.59
H -0.90 -3.02 1.62
H 1.29 -1.96 1.26
H 0.74 -0.50 2.22
H 2.31 1.56 -1.93
H 1.68 2.81 -0.78

Changing bonds at start, saddle and product (Å; atoms numbered as listed): Si2–C4 1.88, 2.20, 4.07; C5–O6 1.42, 1.91, 3.13; Si2–O6 2.63, 1.76, 1.65


C=C(Br)C1=CCC1CC → C=C/C(=C/CC)C(=C)Br (ring opening)

Start (Å)
C -1.28 -1.65 -2.61
C -0.57 -0.65 -2.07
Br 0.88 0.10 -3.04
C -0.80 -0.04 -0.77
C -1.89 0.11 0.00
C -1.14 0.80 1.12
C 0.13 0.65 0.21
C 1.26 -0.19 0.78
C 2.00 0.54 1.89
H -2.08 -2.09 -2.03
H -1.07 -2.03 -3.59
H -2.94 -0.14 -0.13
H -1.44 1.83 1.33
H -1.08 0.25 2.05
H 0.51 1.60 -0.16
H 0.83 -1.13 1.16
H 1.95 -0.46 -0.02
H 2.79 -0.08 2.32
H 1.32 0.82 2.70
H 2.46 1.45 1.51

Saddle point (Å), 142 kJ/mol above the start
C -1.37 -1.86 -2.21
C -0.54 -0.87 -1.85
Br 0.98 -0.51 -2.95
C -0.75 0.01 -0.71
C -1.96 0.34 -0.14
C -1.66 0.64 1.21
C 0.23 0.61 0.16
C 1.53 -0.02 0.56
C 2.22 0.75 1.67
H -2.20 -2.09 -1.57
H -1.22 -2.43 -3.11
H -2.91 0.46 -0.64
H -2.19 1.40 1.78
H -1.18 -0.12 1.81
H 0.17 1.68 0.26
H 1.36 -1.06 0.86
H 2.17 -0.07 -0.32
H 3.16 0.28 1.95
H 1.59 0.80 2.56
H 2.43 1.77 1.35

Product (Å), -16 kJ/mol from the start
C -1.27 -2.13 -1.21
C -0.54 -1.03 -1.38
Br 0.61 -0.91 -2.90
C -0.61 0.17 -0.52
C -1.97 0.73 -0.35
C -2.44 1.21 0.81
C 0.46 0.72 0.09
C 1.86 0.19 0.09
C 2.42 0.18 1.51
H -1.94 -2.18 -0.36
H -1.22 -2.96 -1.89
H -2.61 0.71 -1.22
H -3.44 1.63 0.87
H -1.85 1.18 1.71
H 0.29 1.63 0.65
H 1.89 -0.81 -0.33
H 2.48 0.83 -0.54
H 3.45 -0.18 1.52
H 1.83 -0.46 2.16
H 2.42 1.19 1.94

Bond lengths, start to saddle to product (Å; atoms in order): C6–C7 1.57, 2.16, 3.03


NC(=S)CS → NC1(S)CS1

Start (Å)
C 0.64 0.67 0.40
C 0.49 -0.66 -0.31
S 1.78 -1.34 -1.07
N -0.71 -1.24 -0.20
S -0.88 1.64 0.65
H 1.38 1.26 -0.12
H 1.01 0.47 1.40
H -0.85 -2.14 -0.64
H -1.48 -0.74 0.20
H -1.07 1.96 -0.64

Saddle point (Å), 135 kJ/mol above the start
C 0.19 0.90 0.57
C 0.21 -0.34 -0.21
S 0.86 -0.33 -1.81
N -0.25 -1.47 0.29
S -1.00 1.82 -0.45
H 1.17 1.37 0.62
H -0.19 0.72 1.58
H -0.43 -2.26 -0.31
H -0.58 -1.50 1.23
H 0.32 0.98 -1.84

Product (Å), 79 kJ/mol from the start
C 0.36 0.84 0.79
C 0.03 -0.15 -0.24
S 1.05 -0.32 -1.71
N -0.37 -1.44 0.18
S -1.13 1.30 -0.16
H 1.23 1.47 0.63
H 0.18 0.57 1.82
H -0.95 -1.89 -0.52
H -0.88 -1.41 1.05
H 0.79 0.91 -2.18

Bond lengths, start to saddle to product (Å; atoms in order): S5–H10 1.34, 2.09, 2.81; C2–S5 2.84, 2.49, 1.86; S3–H10 4.38, 1.42, 1.34